Computed activation energies (gas phase, no zero-point energy; relative to separate molecules; from a machine-learned potential)

CO[Si:1](Cl)(Br)[C:2](=O)[F:3]>>CO[Si:1](Cl)(Br)[F:3].[O+]#[C-:2]
broken Si1-C2, C2-F3; formed Si1-F3
barrier 16.6 ± 0.6 kcal/mol

---

C=[C:2]=[CH:1]N(C)C.C[N+](=[CH2:3])[O-:4]>>C=[C:2]1[CH:1](N(C)C)[O:4]N(C)[CH2:3]1
formed C1-O4, C2-C3
barrier 8.2 ± 0.7 kcal/mol

CN(C)C=[C:1]=[CH2:2].C[N+](=[CH2:3])[O-:4]>>CN(C)/C=[C:1]1\[CH2:2][CH2:3]N(C)[O:4]1
formed C1-O4, C2-C3
barrier 12.4 ± 0.7 kcal/mol

C=[C:2]=[CH:1]N(C)C.C[N+](=[CH2:3])[O-:4]>>C=[C:2]1[CH:1](N(C)C)[CH2:3]N(C)[O:4]1
formed C1-C3, C2-O4
barrier 18.1 ± 0.7 kcal/mol

C=[C:2]=[CH:1]N(C)C.C=[N+:3](C)[O-:4]>>C=[C:2]1[CH:1](N(C)C)[O:4]1.C=[N:3]C
broken N3-O4; formed C1-O4, C2-O4
barrier 47.8 ± 2.1 kcal/mol

---

CCNCC(=[CH2:1])[CH2:2][N:3]=[NH:4]>>CCNCC([CH3:1])=[CH2:2].[N:3]#[N:4]
broken C2-N3, N4-H5; formed C1-H5
barrier 11.9 ± 0.6 kcal/mol

C[CH2:4][NH:3][CH2:2]C(CN=N)=[CH2:1]>>C[CH:4]=[NH:3].N=NCC([CH3:1])=[CH2:2]
broken C2-N3, C4-H5; formed C1-H5
barrier 49.0 ± 0.6 kcal/mol

C=C(CNCC)[CH2:1]N=[NH:2]>>C=C(CNCC)[CH:1]=[N+]=[N-:2].[H:3][H:4]
broken C1-H3, N2-H4; formed H3-H4
barrier 55.1 ± 0.7 kcal/mol